Calculated reactions and barriers (gas phase, no zero-point energy; relative to separate molecules; closed-shell steps only)

Cl/[CH:1]=C\[CH2:2]Cl.[CH:3]#[N:4] → Cl[CH:1](/C=[CH:2]/Cl)[CH:3]=[NH:4] (addition): broken C2-H5; formed C1-C3, H5-N4; Ea = 40.1 ± 0.5 kcal/mol, energy change -8.0 ± 0.5 kcal/mol

Cl/[CH:1]=C\[CH2:2]Cl.[CH:3]#[N:4] → Cl[CH:1](/C=[CH:2]/Cl)[N:4]=[CH2:3] (addition): broken C2-H5; formed C1-N4, H5-C3; Ea = 47.0 ± 0.5 kcal/mol, energy change -3.4 ± 0.5 kcal/mol

Cl/[CH:1]=C\[CH2:2][Cl:3].[CH:4]#[N:5] → Cl[CH:1](C=[CH2:2])/[N:5]=[CH:4]\[Cl:3] (two become one): broken C2-Cl3; formed C1-N5, Cl3-C4; Ea = 47.2 ± 0.5 kcal/mol, energy change -6.2 ± 0.5 kcal/mol

C(=[CH2:3])[OH:4].ClC/[CH:2]=[CH:1]/c1ccc(Cl)cc1 → ClC[CH:2]([CH2:1]c1ccc(Cl)cc1)[CH2:3]C=[O:4] (addition): broken O4-H5; formed C1-H5, C2-C3; Ea = 28.9 ± 1.0 kcal/mol, energy change -30.4 ± 1.0 kcal/mol

Clc1ccc(/[CH:1]=C/[CH2:2]Cl)cc1.O[CH:4]=[CH2:3] → O[C@H:4]([C@H:1](/C=[CH:2]/Cl)c1ccc(Cl)cc1)[CH3:3] (addition): broken C2-H5; formed C1-C4, H5-C3; Ea = 36.1 ± 1.0 kcal/mol, energy change -20.9 ± 1.0 kcal/mol

C=C[OH:3].ClC/[CH:2]=[CH:1]/c1ccc(Cl)cc1 → C=C[O:3][CH:2](CCl)[CH2:1]c1ccc(Cl)cc1 (addition): broken O3-H4; formed C1-H4, C2-O3; Ea = 54.3 ± 1.0 kcal/mol, energy change -14.5 ± 1.0 kcal/mol

ClC/[CH:1]=C/c1ccc(Cl)c[cH:2]1.OC=[CH2:3] → O/C=[CH:3]\[CH:2]1C=C(Cl)C=C/C1=C/[CH2:1]CCl (addition): broken C3-H4; formed C1-H4, C2-C3; Ea = 58.9 ± 1.0 kcal/mol, energy change 5.8 ± 1.0 kcal/mol

CC(C)/C(=C1/[CH2:2][C:3]1=C=N)[CH3:1] → CC(C)C(C([CH3:2])=[C:3]=C=N)=[CH2:1] (rearrangement): broken C1-H4, C2-C3; formed C2-H4; Ea = 57.0 ± 2.1 kcal/mol, energy change -14.9 ± 0.7 kcal/mol

C/C(=C1\C[C:1]1=[C:2]=[NH:3])C(C)C → C/C(=C1\C[C:1]12[CH:2]=[N:3]2)C(C)C (rearrangement): broken N3-H4; formed C1-N3, C2-H4; Ea = 61.9 ± 0.7 kcal/mol, energy change 19.4 ± 0.7 kcal/mol

C/C(=[C:1]1\CC1=[C:2]=[NH:3])[CH:4](C)C → CC([C:1]12CC1=[C:2]2[NH2:3])=[C:4](C)C (rearrangement): broken C4-H5; formed C1-C2, N3-H5; Ea = 75.2 ± 2.1 kcal/mol, energy change 15.6 ± 0.7 kcal/mol

CC(C)/[C:1](C)=C1\C(=[C:3]=N)[CH2:2]1 → CC(C)[C@@H:1](C)C1=C2[C@H:2]1[C:3]2=N (rearrangement): broken C2-H4; formed C1-H4, C2-C3; Ea = 91.4 ± 0.7 kcal/mol, energy change 25.3 ± 0.7 kcal/mol

C1SO[C@@H]2O[C@H:1]12.C[SiH2]O[C:3]#[CH:2] → C[SiH2]O[C:3]([C@@:1]12CSO[C@@H]1O2)=[CH2:2] (addition): broken C1-H4; formed C1-C3, H4-C2; Ea = 70.0 ± 2.1 kcal/mol, energy change -50.7 ± 0.8 kcal/mol